Computed reactions, easiest found (gas phase, no zero-point energy; products apart; closed-shell steps only)

# OCCOCC1CO1

| product | reaction energy (kJ/mol) | barrier (kJ/mol) |
|---|---|---|
| O=CCCOCCO | -101 ± 1 | 260 ± 9 |
| CC(=O)COCCO | -115 ± 1 | 261 ± 8 |
| OC/C=C/OCCO | -55 ± 1 | 276 ± 1 |
| C=COCC1CO1.O | 40 ± 1 | 321 ± 1 |
| C=COCOCCO | -31 ± 1 | 333 ± 2 |
| C=O.COCC1CO1 | 92 ± 1 | 445 ± 1 |

* * *

# COCc1ccc(F)cc1

| product | reaction energy (kJ/mol) | barrier (kJ/mol) |
|---|---|---|
| C=C1C=CC(F)=CC1.C=O | 166 ± 3 | 270 ± 3 |
| CO[C@H]1[C@@H]2C=C(F)C=C[C@@H]21 | 150 ± 3 | 350 ± 9 |
| C.O=Cc1ccc(F)cc1 | -21 ± 3 | 369 ± 9 |
| [CH2-][OH+]Cc1ccc(F)cc1 | 351 ± 3 | 372 ± 3 |
| FC1=CC2COCC2=CC1 | 67 ± 3 | 394 ± 9 |
| COCC1=CCC(F)=C=C1 | 313 ± 3 | 452 ± 3 |
| FC1=C[C@@H]2COC[C@H]2C=C1 | 87 ± 3 | 504 ± 3 |

* * *

# C#CCOCNC(C)=O

| product | reaction energy (kJ/mol) | barrier (kJ/mol) |
|---|---|---|
| CC(=O)/C=C1/COCN1 | -118 ± 3 | 231 ± 3 |
| C#CCO.C=NC(C)=O | 118 ± 3 | 245 ± 3 |
| C=C1COCN1C(C)=O | -110 ± 3 | 262 ± 3 |
| C=C=COCNC(C)=O | -5 ± 3 | 291 ± 3 |
| C.C#CCOCN=C=O | 79 ± 3 | 373 ± 3 |

* * *

# NC(=O)COCCCl

| product | reaction energy (kJ/mol) | barrier (kJ/mol) |
|---|---|---|
| N=C(O)COCCCl | 56 ± 2 | 207 ± 2 |
| C=COCC(N)=O.Cl | 66 ± 2 | 265 ± 2 |
| N/C(O)=C\OCCCl | 110 ± 2 | 281 ± 2 |
| C=C(N)O.O=CCCl | 128 ± 2 | 300 ± 2 |
| C=CCl.NC(=O)CO | 71 ± 2 | 312 ± 2 |
| COCCCl.N=C=O | 79 ± 2 | 389 ± 2 |

* * *

# CC(=O)NCOCC1CO1

| product | reaction energy (kJ/mol) | barrier (kJ/mol) |
|---|---|---|
| CC(=O)NCOCCC=O | -96 ± 3 | 249 ± 9 |
| C=NC(C)=O.OCC1CO1 | 115 ± 3 | 272 ± 3 |
| CC(=O)COCNC(C)=O | -116 ± 3 | 282 ± 9 |
| C=C(O)NCOCC1CO1 | 117 ± 3 | 300 ± 3 |
| C=C=O.NCOCC1CO1 | 170 ± 3 | 336 ± 3 |
| C.O=C=NCOCC1CO1 | 79 ± 3 | 387 ± 3 |
| COC1COCN1C(C)=O | -59 ± 3 | 396 ± 3 |

* * *

# CC(=O)CCOCC(C)(C)C

| product | reaction energy (kJ/mol) | barrier (kJ/mol) |
|---|---|---|
| C=CC(C)=O.CC(C)(C)CO | 70 ± 2 | 248 ± 2 |

* * *

# COc1ccc(COCP(C)C)cc1

| product | reaction energy (kJ/mol) | barrier (kJ/mol) |
|---|---|---|
| COC1=C[C@@H]2C(=CC1)CO[C@@H]2P(C)C | 60 ± 4 | 369 ± 9 |

* * *

# CCOCCN

| product | reaction energy (kJ/mol) | barrier (kJ/mol) |
|---|---|---|
| C=C.NCCO | 72 ± 2 | 303 ± 2 |
| C=COCC.N | 45 ± 2 | 308 ± 2 |
| CCNCCO | -9 ± 2 | 341 ± 2 |
| C1CN1.CCO | 122 ± 2 | 361 ± 2 |
| CCOCC=N.[H][H] | 132 ± 2 | 451 ± 2 |
| C=N.CCOC | 103 ± 2 | 456 ± 2 |